Calculated reactions, lowest barriers found (electronic energies, gas phase; products apart; from a machine-learned potential, ±2 kJ/mol)

product, reaction energy, barrier (kJ/mol)

Reactions of C=NC(C)(CCl)NC
C/N=C(\C)CCl.C=N	74	181
C/N=C(/C)CCl.C=N	81	225
C=NC(C)([CH-]Cl)[NH2+]C	235	273
C=C(CCl)NC.C=N	80	295
C=NC(=C)CCl.CN	93	304

Reactions of C=C=C=CSS
C=C=CC=S=S	-38	89
S=CC#CCS	-11	201
C#CC(=C)SS	-28	205